Easiest reactions found, calculated (gas phase, electronic energies; relative to separate molecules; products apart, ions in contact; closed-shell steps only)

reaction, barrier, reaction energy (eV)
CC1=C(Cl)[C@@H]2C[C@H]1C2>>C[C@]12C[C@H]1CC=C2Cl,1.69 ± 0.09,-0.76 ± 0.02
CC1=C(Cl)[C@@H]2C[C@H]1C2>>CC1=CC[C@H]2C[C@@]12Cl,1.70 ± 0.09,-0.76 ± 0.02
CO[Si](C)(C)P1CC1Br>>CO[Si](C)(C)C1CP1Br,2.35 ± 0.03,-0.94 ± 0.03
CO[Si](C)(C)P1CC1Br>>C=C(Br)P[Si](C)(C)OC,2.43 ± 0.09,0.03 ± 0.03
CO[Si](C)(C)P1CC1Br>>C=O.C[SiH](C)P1CC1Br,3.46 ± 0.03,2.16 ± 0.03
CC(C)(N)OCBr>>C=O.CC(C)=[NH2+].[Br-],0.63 ± 0.02,0.34 ± 0.02
CC#CC(CN(O)C#N)SS>>C/C=C1/ON(C#N)CC1SS,2.77 ± 0.03,-0.95 ± 0.03
CC#CC(CN(O)C#N)SS>>C/C(N=C=NO)=C1/CC1SS,3.44 ± 0.03,0.42 ± 0.03
C[C@@H]1C[C@](C)(SS)C1>>C[C-]1CC(C)C[S+]1S,2.70 ± 0.02,0.91 ± 0.02
BrC1=CNO1.O=C1C=CN1S>>O=C1C[C@H]([C@@]2(Br)C=NO2)N1S,0.67 ± 0.03,-2.53 ± 0.03
BrC1=CNO1.O=C1C=CN1S>>O[C@]1([C@]2(Br)C=NO2)C=CN1S,0.89 ± 0.03,-0.99 ± 0.03
BrC1=CNO1.O=C1C=CN1S>>OC1(N2C=C(Br)O2)C=CN1S,1.42 ± 0.04,-0.49 ± 0.03
BrC1=CNO1.O=C1C=CN1S>>SN1C2=C[C@H]1[C@@]1(Br)ON[C@H]1O2,1.81 ± 0.03,1.10 ± 0.03
N#CB1CC1>>C=CBC#N,1.68 ± 0.02,-0.63 ± 0.02
N#CB1CC1>>C/C=B/C#N,1.87 ± 0.02,0.30 ± 0.02
CCC1NC(O)=C(F)O1>>CC/C=[NH+]\C(O)=C(/[O-])F,0.83 ± 0.03,-0.19 ± 0.03
CCC1NC(O)=C(F)O1>>CC/C=[O+]\[C-](F)C(=N)O,2.06 ± 0.03,1.71 ± 0.03
CCC1NC(O)=C(F)O1>>CCC1[NH2+]C([O-])=C(F)O1,2.18 ± 0.03,0.92 ± 0.03